Isomers by computed energy, kcal/mol (gas phase, electronic energies; best shapes found; machine-learned potential, ±0.6 kcal/mol)

O=C(F)c1ccoc1O < O=C(F)C1=CCOC1=O < O=C=C(CC=O)C(=O)F < O=C=C(/C=C\O)C(=O)F
0.0, 0.6, 14.5, 20.6